Loss of formaldehyde, calculated barrier and reaction energy (electronic energies, gas phase; products apart; closed-shell steps only; from a machine-learned potential)

barrier, reaction energy in kcal/mol
- C=C(OOC)OC(C)(C)Cl → C=O.CC(=O)OC(C)(C)Cl: 10.0 ± 0.7, -73.0 ± 0.7
- C=C(CC)P(CO)C(C)=S → C=C(CC)PC(C)=S.C=O: 59.7 ± 0.7, 21.6 ± 0.7
- C[C@H](CO)[C@H](C)N(C)O → C=O.CCC(C)N(C)O: 80.7 ± 0.6, 19.5 ± 0.6
- CO/C=C(/CO)OC → C=C(CO)OC.C=O: 80.1 ± 2.0, 7.5 ± 0.3
- CC#CC(N=O)OC → C=O.CC#C/C=N/O: 43.6 ± 0.6, -8.2 ± 0.6
- C=C(O)C(NCC)C(=S)OC → C=C(O)C(C=S)NCC.C=O: 80.5 ± 0.8, 25.5 ± 0.8